Calculated relative energies of isomers, kJ/mol (electronic energies, gas phase; best shapes found; ±3 kJ/mol)

C/C=C(/O)CC(S)C(=O)C[SiH3]  0
C[C@H]1O/C(=C/S)[C@@H]([SiH3])C[C@H]1O  27
C=C(O)C(C)O/C(=C/S)C[SiH3]  91